Calculated reactions, lowest barriers found (gas phase, no zero-point energy; reactants and products apart; from a machine-learned potential, ±0.6 kcal/mol)

{"reactant": "CPOC(C)(F)F", "reactions_kcal_mol": [{"product": "CC(=O)F.CPF", "reaction_energy": 0.0, "barrier": 46.5}, {"product": "C=C(F)OPC.F", "reaction_energy": 29.8, "barrier": 59.3, "type": "loss of hydrogen fluoride"}, {"product": "C=P.CC(O)(F)F", "reaction_energy": 32.6, "barrier": 64.5}, {"product": "C=C(F)F.CPO", "reaction_energy": 33.9, "barrier": 79.7}, {"product": "CP1CC(F)(F)O1.[H][H]", "reaction_energy": 28.0, "barrier": 91.4, "type": "loss of hydrogen"}]}

---

{"reactant": "C=C(C#CCN)NO", "reactions_kcal_mol": [{"product": "C/C(C#CCN)=[NH+]\\[O-]", "reaction_energy": -6.5, "barrier": 30.8, "type": "[1,4] hydrogen shift"}, {"product": "C/C(C#CCN)=N/O", "reaction_energy": -14.5, "barrier": 56.0, "type": "[1,3] hydrogen shift"}, {"product": "CC(=C=C=CN)NO", "reaction_energy": 3.4, "barrier": 64.2, "type": "[1,5] hydrogen shift"}, {"product": "CC(=C=C1CN1)NO", "reaction_energy": 22.0, "barrier": 69.8}, {"product": "C=C([C-]=C=CN)[NH2+]O", "reaction_energy": 63.8, "barrier": 70.9, "type": "[1,5] hydrogen shift"}, {"product": "C=C1NO/C1=C/CN", "reaction_energy": -3.2, "barrier": 82.9}]}

---

{"reactant": "S=C1C[C@@H]2C[C@H]1[C@H](S)O2", "reactions_kcal_mol": [{"product": "S=COC1CC=C(S)C1", "reaction_energy": 0.9, "barrier": 31.7}, {"product": "O[C@@H]1CC(=S)[C@H](C=S)C1", "reaction_energy": 3.3, "barrier": 37.7}, {"product": "S=COC1CCC(=S)C1", "reaction_energy": -1.6, "barrier": 70.5}]}

---

{"reactant": "C#CC12CN1S2.C=C(C)N1CP1", "reactions_kcal_mol": [{"product": "C=C(C/C=C/C12CN1S2)N1CP1", "reaction_energy": -41.0, "barrier": 28.9, "type": "addition"}, {"product": "C=C(CC(=C)C12CN1S2)N1CP1", "reaction_energy": -41.7, "barrier": 32.5, "type": "addition"}]}

---

{"reactant": "C=C1CC(S)C1=N", "reactions_kcal_mol": [{"product": "CC(=C=N)CC=S", "reaction_energy": 4.3, "barrier": 48.7}, {"product": "C=C(C)C(=N)C=S", "reaction_energy": -6.5, "barrier": 49.9}, {"product": "C=CCC(S)C#N", "reaction_energy": -16.0, "barrier": 88.0}]}

---

{"reactant": "C=C(CCN)[C@@H](N)[C@H](C)C#N", "reactions_kcal_mol": [{"product": "C=C(C)[C@@H](N)[C@H](C)C#N.C=N", "reaction_energy": 20.2, "barrier": 54.8}, {"product": "C=C(CCN)C([NH3+])[C-](C)C#N", "reaction_energy": 42.1, "barrier": 61.5, "type": "[1,3] hydrogen shift"}, {"product": "N#C[C@H]1CC[C@H](CCN)[C@H]1N", "reaction_energy": -16.4, "barrier": 106.5}]}